Computed reactions, easiest found (electronic energies, gas phase; relative to separate molecules; products apart, ions in contact; closed-shell steps only; ±0.6 kcal/mol)

C/C(=[NH+]/CF)OCN

| product | barrier (kcal/mol) | reaction energy (kcal/mol) |
|---|---|---|
| C=[N+]=C(C)OCN.F | 57.7 | 20.3 |


C=NCC(O)O.CNCCCP

| product | barrier (kcal/mol) | reaction energy (kcal/mol) |
|---|---|---|
| CNCC(CP)CNCC(O)O | 83.1 | -19.0 |
| CNCCC(P)CNCC(O)O | 88.3 | -15.8 |


C=C1CNC(=C/C)/C1=C/C

| product | barrier (kcal/mol) | reaction energy (kcal/mol) |
|---|---|---|
| C=CC1=C(C)CN/C1=C/C | 33.4 | -4.6 |
| C=CC1=C(CC)C(=C)CN1 | 35.7 | -7.4 |


CC(C)(CO)C(=[NH2+])O

| product | barrier (kcal/mol) | reaction energy (kcal/mol) |
|---|---|---|
| CC(C)(C[OH2+])C(=N)O | 62.5 | 35.8 |
| CC(C)C(=[NH2+])OCO | 74.6 | 8.6 |
| CC(C)C[OH2+].N=C=O | 98.5 | 31.9 |


CC(S)=C=NC(C)Br

| product | barrier (kcal/mol) | reaction energy (kcal/mol) |
|---|---|---|
| C=CBr.CC(S)C#N | 44.2 | 2.4 |
| C[C@H]1S/C1=N\[C@H](C)Br | 45.7 | -7.0 |
| CC(=S)/C=N/C(C)Br | 48.7 | -14.0 |
| CC(=S)/C=N\C(C)Br | 52.5 | -5.0 |
| CC#C/N=C(/C)Br.S | 62.6 | 22.4 |
| CC(S)=C=NCCBr | 70.0 | 2.9 |


C=C=NC(N)C#N

| product | barrier (kcal/mol) | reaction energy (kcal/mol) |
|---|---|---|
| CC#N.N#CC=N | 25.0 | -11.0 |
| N#CCN=C=CN | 27.0 | 4.4 |
| C#C/N=C/C#N.N | 53.9 | 28.7 |
| C#CN1C(=N)C1N | 68.5 | 45.8 |